[R]CBr with methanethiol: calculated barriers for 6 substituents R (electronic energies, gas phase; reactants and products apart; closed-shell steps only; lowest routes found; from a machine-learned potential, ±1.8 kJ/mol)

R = dihydroxyboryl: CS.OB(O)CBr → Br.CSCB(O)O

| R | barrier (kJ/mol) | reaction energy (kJ/mol) |
|---|---|---|
| aminomethyl | 241 | -9 |
| cyclobutyl | 221 | -7 |
| methoxy | 135 | -9 |
| chloro | 171 | -28 |
| vinyl | 190 | -15 |
| dihydroxyboryl | 235 | -15 |